Computed activation energies (electronic energies, gas phase; closed-shell steps only; ±2 kJ/mol)

{
 "reactant": "C=C(C)C(CC)ON",
 "reactions_kj_mol": [
  {
   "product": "CCC=C(C)C.N=O",
   "barrier": 189
  },
  {
   "product": "C=C.CC(C)=CON",
   "barrier": 253,
   "type": "loss of ethylene"
  }
 ]
}